Isomers, calculated energies in kcal/mol (gas phase, electronic energies; best shapes found)

| isomer | energy |
|---|---|
| CCC1(C)CC=CN1 | 0.0 |
| C=C(CC)CCC=N | 11.7 ± 0.6 |
| C=C(CC)C/C=C\N | 12.2 ± 0.6 |
| CC[C@@]1(C)C[C@@H]1C=N | 15.2 ± 0.6 |

---

| isomer | energy |
|---|---|
| CC[C@@H](O)B1O[C@@H]1C | 0.0 |
| C/C=C\[B-](C)([OH2+])C=O | 0.6 ± 0.6 |
| CCC(O)[BH-](C)C#[O+] | 0.7 ± 0.6 |
| CCC(O)B(C)C=O | 12.5 ± 0.6 |
| CCC1OC2[OH+][B-]12C | 24.9 ± 0.6 |

---

| isomer | energy |
|---|---|
| CC(=S)C1CCCO1 | 0.0 |
| C=C(S)C1CCCO1 | 3.5 ± 0.6 |
| C[C@@]1(S)[C@@H]2CC[C@H]1O2 | 13.5 ± 0.6 |
| C=CCC(O)C(=C)S | 14.0 ± 0.6 |
| C=C(S)/C=C\CCO | 14.9 ± 0.6 |

---

| isomer | energy |
|---|---|
| CCC(/C=N/C)(CC)C(=N)Cl | 0.0 |
| CC/C(=C/NC)CCC(=N)Cl | 1.7 ± 0.8 |
| CC[C@@]1(/C=N/C)CC[C@@]1(N)Cl | 6.0 ± 0.8 |

---

| isomer | energy |
|---|---|
| NC1CCC=NC1(F)F | 0.0 |
| N=CCCCN=C(F)F | 22.6 ± 0.6 |
| N/C=C/CCN=C(F)F | 23.4 ± 0.6 |
| CC/C=N\C(F)(F)C=N | 24.1 ± 0.6 |
| N=CCC/C=N\C(F)F | 24.8 ± 0.6 |
| C=CC(N)C(F)(F)N=C | 26.4 ± 0.6 |

---

| isomer | energy |
|---|---|
| CCC1=COB(C)C1 | 0.0 |
| C/C=C1/COB(C)C1 | 1.8 ± 0.6 |
| CB1CC2(CC2)CO1 | 10.4 ± 0.6 |
| CC=C=COB(C)C | 33.1 ± 0.6 |
| C/C=C1/C=[O+][BH-](C)C1 | 36.4 ± 0.6 |
| CCC1(C)[CH-]O[B+]C1 | 87.3 ± 2.1 |

---

| isomer | energy |
|---|---|
| C=C1OC(=O)C=C1F | 0.0 |
| C#C/C(F)=C/C(=O)O | 28.7 ± 0.6 |
| C=C=C(F)C1OC1=O | 58.3 ± 0.6 |

---

| isomer | energy |
|---|---|
| C=CC(=O)SC(=O)Cl | 0.0 |
| C=C(C=O)SC(=O)Cl | 2.3 ± 0.6 |
| O=C(Cl)S[C@@]12C[C@@H]1O2 | 57.4 ± 0.6 |

---

| isomer | energy |
|---|---|
| CC(C)C(=O)C(=O)O | 0.0 |
| CC(C)=C(O)C(=O)O | 4.5 ± 0.3 |
| CC(C)C1(O)OC1=O | 29.0 ± 0.3 |

---

| isomer | energy |
|---|---|
| C=C1C(=O)NCC1C | 0.0 |
| C=C(C)C(=C)C(N)=O | 11.8 ± 0.6 |
| C=C(C)C(=C)C(=N)O | 22.5 ± 0.6 |
| CC(C(N)=O)=C1CC1 | 26.4 ± 0.6 |
| C=C(C)C1(C)NC1=O | 42.8 ± 0.6 |
| C=C1CC(N)(O)C1=C | 43.8 ± 0.6 |